Calculated barriers (electronic energies, gas phase; relative to separate molecules; ±4 kJ/mol)

reactant: CC(S)(CN)[OH:1].C[C:2](Cl)=[C:3]=NCl
product: C[C@](S)(CN)[O:1]/[C:3](=N\Cl)[C@@H:2](C)Cl
bonds: broken O1-H4; formed O1-C3, H4-C2
barrier: 214 kJ/mol